Calculated reactions (gas phase, electronic energies; closed-shell steps only)

**C[C@H]1[C@H](F)C[C@]1(C)N**
  CC1=CCC1(C)N.F   barrier 63.4 ± 0.6 kcal/mol  (loss of hydrogen fluoride)
  C[C@H]1C=C[C@]1(C)N.F   barrier 65.4 ± 0.6 kcal/mol  (loss of hydrogen fluoride)
  CC1=C(C)C(F)C1.N   barrier 71.0 ± 0.6 kcal/mol  (loss of ammonia)
  C=C1C[C@@H](F)[C@@H]1C.N   barrier 76.8 ± 0.6 kcal/mol  (loss of ammonia)
  C[C@H]1C[C@H](F)[C@]1(C)N   barrier 86.8 ± 0.6 kcal/mol


**SC#CC1CC=C(Cl)O1**
  O=C(Cl)CCC=C=C=S   barrier 38.4 ± 0.7 kcal/mol
  S=C=CC1CC=C(Cl)O1   barrier 45.9 ± 0.6 kcal/mol


**C=C1CC(C)=CC(CC)C1=C**
  CC1=CC2CCCC2=C(C)C1   barrier 73.2 ± 2.1 kcal/mol
  C=C1C=C(C)[C@H]2[C@H](CC)[C@@]12C   barrier 75.8 ± 0.4 kcal/mol


**CC1CCN(P)C1**
  CC1[CH-]C[NH+](P)C1   barrier 79.3 ± 0.5 kcal/mol  (hydrogen shift)


**O=C/C(S)=N\O**
  O=N/C(S)=C\O   barrier 15.1 ± 0.4 kcal/mol  ([1,5] hydrogen shift)
  O/N=C1/SC1O   barrier 33.3 ± 0.5 kcal/mol
  O=CC(=S)NO   barrier 34.6 ± 0.4 kcal/mol  ([1,3] hydrogen shift)
  O/C=C1\SN1O   barrier 42.6 ± 2.0 kcal/mol
  OC1C(=S)N1O   barrier 47.2 ± 0.4 kcal/mol
  O=CC(S)N=O   barrier 68.0 ± 0.5 kcal/mol  ([1,3] hydrogen shift)


**CN(C=C=C(F)Cl)CN**
  C/N=C/C=C(\F)Cl.C=N   barrier 35.9 ± 0.6 kcal/mol
  C/N=C/C(CN)=C(/F)Cl   barrier 53.9 ± 0.7 kcal/mol  ([1,3] shift of a group)
  CN1C=CC(F)(Cl)NC1   barrier 63.4 ± 0.7 kcal/mol


**CC1=CCN1C(Cl)=C=O**
  C=C/C(C)=N/C(Cl)=C=O   barrier 22.6 ± 0.7 kcal/mol  (ring opening)
  C=C/C(C)=N\C(Cl)=C=O   barrier 41.6 ± 0.6 kcal/mol  (ring opening)
  C=C=CC/N=C(/Cl)C=O   barrier 59.9 ± 0.6 kcal/mol


**CCCC(CBO)N(C)N**
  BO.C=C(CCC)N(C)N   barrier 44.9 ± 0.7 kcal/mol
  CCCCCBO.CN=N   barrier 106.9 ± 0.7 kcal/mol